Loss of chloride: 4 computed examples (gas phase, no zero-point energy; products in contact; closed-shell steps only; machine-learned potential, ±3 kJ/mol)

(barrier, reaction energy; kJ/mol)
CC(Cl)C1=CCCN1O | C=CC1=CCC[NH+]1O.[Cl-] | 218 | 36
N[C@]1(F)[C@@H](Cl)CO[C@H]1S | F[C@@]12[NH2+][C@@H]1CO[C@H]2S.[Cl-] | 224 | 219
CC(Cl)C1=CCCN1O | C/C=C1\C=CC[NH+]1O.[Cl-] | 247 | 24
[O-]/C(F)=N/CCl | O=C=NCF.[Cl-] | 94 | -32